Computed reactions and their energies (electronic energies, gas phase; products apart; ±0.9 kcal/mol)

C([O:3][CH:2](C=[CH2:1])Oc1ccccc1)#[N:4] → C(=[O:3])=[N:4][CH2:1]/C=[CH:2]\Oc1ccccc1 ([3,3] sigmatropic shift): broken C2–O3; formed C1–N4; ΔE -22.7 kcal/mol

C=[CH:1][CH:2](Oc1ccccc1)[O:3]C#[N:4] → C(=[O:3])=[NH:4].C=[C:1]=[CH:2]Oc1ccccc1 (loss of isocyanic acid): broken C1–H5, C2–O3; formed N4–H5; ΔE 9.9 kcal/mol

N#CO[CH:2](C=[CH2:1])[O:3]c1cccc[cH:4]1 → N#CO/[CH:2]=C\[CH2:1][CH:4]1C=CC=CC1=[O:3] ([3,3] sigmatropic shift): broken C2–O3; formed C1–C4; ΔE 14.1 kcal/mol